Computed reactions, easiest found (gas phase, electronic energies; reactants and products apart; closed-shell steps only)

Reactions of C=C(C=S)CO.NC(F)(N=O)P1OO1

| product | barrier (kcal/mol) | reaction energy (kcal/mol) |
|---|---|---|
| C=C(/C=[S+]\OP([O-])C(N)(F)N=O)CO | 3.9 ± 1.0 | -57.9 ± 1.0 |

Reactions of FC1([SiH3])CC1

| product | barrier (kcal/mol) | reaction energy (kcal/mol) |
|---|---|---|
| F[SiH2]C1CC1 | 47.4 ± 0.4 | -56.8 ± 0.3 |
| CCC(F)=[SiH2] | 66.8 ± 2.0 | 12.8 ± 0.4 |
| C/C=C(/F)[SiH3] | 67.2 ± 0.5 | -9.6 ± 0.3 |
| C=CC(F)[SiH3] | 67.8 ± 0.5 | -4.4 ± 0.4 |
| F.[SiH3]C1=CC1 | 71.4 ± 0.4 | 29.2 ± 0.4 |
| F.[SiH2]=C1CC1 | 76.6 ± 0.4 | 33.6 ± 0.3 |

Reactions of C/C=C\C(O)(CO)OC

| product | barrier (kcal/mol) | reaction energy (kcal/mol) |
|---|---|---|
| C/C=C\C(=O)CO.CO | 46.4 ± 0.4 | 6.7 ± 0.4 |

Reactions of C=C=CC#CS.NCCC=C=O

| product | barrier (kcal/mol) | reaction energy (kcal/mol) |
|---|---|---|
| C=C=CC(=C=S)C(=O)CCCN | 13.3 ± 0.8 | -45.3 ± 0.8 |
| C=C=CC(=C=S)C(C=O)CCN | 31.6 ± 0.9 | -37.9 ± 0.8 |

Reactions of C=C(C)OC#N

| product | barrier (kcal/mol) | reaction energy (kcal/mol) |
|---|---|---|
| C#CC.N=C=O | 44.5 ± 0.4 | 6.3 ± 0.4 |
| C=C=C.N=C=O | 47.6 ± 0.5 | 7.7 ± 0.4 |
| C=C(C)N=C=O | 62.1 ± 0.5 | -26.6 ± 0.4 |

Reactions of C=C(NC)/C(O)=C(/C)O

| product | barrier (kcal/mol) | reaction energy (kcal/mol) |
|---|---|---|
| CN/C(C)=C(\O)C(C)=O | 16.3 ± 0.6 | -17.3 ± 0.6 |
| [CH2-]/[NH+]=C(C)\C(O)=C(\C)O | 74.8 ± 2.1 | 31.1 ± 0.6 |

Reactions of CCC1=CC1(CC)PC

| product | barrier (kcal/mol) | reaction energy (kcal/mol) |
|---|---|---|
| C=P.CCC1=C(CC)C1 | 40.9 ± 0.6 | 27.1 ± 0.6 |
| CC[C@]12C[C@@]1(CC)P2C | 49.9 ± 0.6 | -18.3 ± 0.6 |
| CC.CCC1=CC/1=P\C | 95.3 ± 0.7 | 16.6 ± 0.6 |

Reactions of C=C(C#CO)/C=C/C

| product | barrier (kcal/mol) | reaction energy (kcal/mol) |
|---|---|---|
| C=C1C(=C=O)C1CC | 49.1 ± 0.3 | -2.3 ± 0.3 |
| C=C(C=C=O)/C=C/C | 59.3 ± 0.3 | -30.2 ± 0.3 |
| C#CC.C=C=C=CO | 70.1 ± 0.3 | 39.4 ± 0.3 |

Reactions of C=C=C(C(C)=O)/C(C)=C/C

| product | barrier (kcal/mol) | reaction energy (kcal/mol) |
|---|---|---|
| C=C1C(C(C)=O)=C(C)C1C | 30.7 ± 0.4 | -8.9 ± 0.4 |
| C=C=O.CC#C/C(C)=C/C | 70.3 ± 0.4 | 26.4 ± 0.4 |
| C=C=C1C(=C)[C@H](C)O[C@H]1C | 86.3 ± 2.0 | 5.3 ± 0.4 |

Reactions of C=C1CPC1=C.CNC(=O)N=S

| product | barrier (kcal/mol) | reaction energy (kcal/mol) |
|---|---|---|
| CC1=C(CCNC(=O)N=S)CP1 | 44.9 ± 2.2 | -29.8 ± 2.2 |
| C=C1CP(OC(N=S)NC)C1=C | 53.7 ± 2.2 | -9.0 ± 2.2 |

Reactions of CON/C(Cl)=N/CO

| product | barrier (kcal/mol) | reaction energy (kcal/mol) |
|---|---|---|
| CON=C=NCO.Cl | 35.1 ± 0.6 | 21.2 ± 0.6 |
| C=O.N=C(Cl)NCO | 39.1 ± 0.6 | -32.3 ± 0.6 |
| CO/N=C(\Cl)NCO | 45.0 ± 0.6 | -9.1 ± 0.6 |
| CO/C(=N/CO)NCl | 58.9 ± 0.6 | -13.7 ± 0.6 |

Reactions of C=C[C@](O)(Cl)[C@@H](C)NOP

| product | barrier (kcal/mol) | reaction energy (kcal/mol) |
|---|---|---|
| C=C[C@](O)(Cl)[C@@H](C)[NH2+]O[PH-] | 48.5 ± 0.7 | 42.7 ± 0.7 |